Calculated reaction energies (electronic energies, gas phase; products apart; closed-shell steps only; from a machine-learned potential, ±0.6 kcal/mol)

# O=C(O)/C(COC(F)(F)F)=N\O

| product | reaction energy (kcal/mol) | kind |
|---|---|---|
| O.O=C=C(COC(F)(F)F)N=O | 42.9 | loss of water |


# CC(C)(C)CCC[SiH3]

| product | reaction energy (kcal/mol) | kind |
|---|---|---|
| CC(C)(C)C1CC[SiH2]1.[H][H] | 30.5 | loss of hydrogen |
| C=C(C)C.CCC[SiH3] | 22.1 |  |
| CCCC(C)(C)C[SiH3] | 1.2 |  |